Computed reactions, easiest found (gas phase, no zero-point energy; reactants and products apart; closed-shell steps only; ±3 kJ/mol)

reaction, barrier, reaction energy (kJ/mol)
C#CC[C@@](C)(OC)[C@H](C)N >> C#CCC(=C)C(C)N.CO  278  80
C#CC[C@@](C)(OC)[C@H](C)N >> C=C1C[C@@](C)(OC)[C@H](C)N1  319  -125
C#CC[C@@](C)(OC)[C@H](C)N >> C#CCC(C)OC.CC=N  433  79
Br.CS(=O)c1ccc[nH]1 >> CS(=O)C1=CC(Br)CN1  76  13
Br.CS(=O)c1ccc[nH]1 >> CS(=O)C1=CCC(Br)N1  85  10
Br.CS(=O)c1ccc[nH]1 >> C.O=S=C1C=CC(Br)N1  190  28
B.C=Cc1ccc[nH]1 >> BC1CC=C(C=C)N1  21  -28
B.C=Cc1ccc[nH]1 >> BC1(C=C)CC=CN1  28  -12
B.C=Cc1ccc[nH]1 >> C/C=C1/[NH+]=C[C@@H]2[BH2-][C@H]12  56  -64
B.C=Cc1ccc[nH]1 >> [BH3-][N+]1=C(C=C)C=CC1  201  -99
B.C=Cc1ccc[nH]1 >> [BH3-][C@@H]1C=[NH+]C2=CC[C@@H]21  203  127